Computed reactions and their energies (electronic energies, gas phase; reactants and products apart; closed-shell steps only; machine-learned potential)

product, reaction energy (kcal/mol)

CC(N)(N)N=S.CC1=NC1(O)F
C/C=N/C(=O)F.CC(N)(N)N=S	-34.7 ± 2.2

CCC1(C)OC=NCC1=N
C=C(CC)C(=N)CNC=O	-3.7 ± 0.7
C=NC=O.CCC(C)=C=N	43.3 ± 0.7
C=C(CC)C(=N)C/N=C\O	11.8 ± 0.7
CCC1(C)OC=NC=C1N	0.0 ± 0.7
CCC(C)O/C=N\CC#N	5.4 ± 0.7
CCC(C)(C#N)O/C=N\C	8.9 ± 0.7

[BH3-]/[O+]=C\C1=CC1
BOC=C1CC1	-55.4 ± 0.4

C[BH2-][O+](C)C(=O)CC(C)(C)C
C.CBOC(=O)CC(C)(C)C	-41.5 ± 0.8

C=NC(=C)C(C)(C)CS
C=NC1(C)SCC1(C)C	-6.4 ± 0.6
CC(C)(CS)C1=NCC1	-0.1 ± 0.6
C=C(C)CS.C=C=NC	30.2 ± 0.6
C=NC(=C)C(C)C.C=S	28.3 ± 0.6
C=NC(=C)CC(C)(C)S	0.3 ± 0.6
C=C1NCC(S)C1(C)C	-17.1 ± 0.6

CC1=C2CN(C(C)C)C2C1
C=C(C)C1=CN(C(C)C)C1	-32.7 ± 0.7
C=CN(CC#CC)C(C)C	-24.3 ± 0.7

[SiH3]C1N=CCN1
[SiH4].c1c[nH]cn1	-2.8 ± 0.4
[SiH2-]C1N=CC[NH2+]1	44.8 ± 0.4
C1CN2[SiH2]C2N1	9.9 ± 0.4
[SiH2-]C1NCC=[NH+]1	48.2 ± 0.5
N=CC/N=C/[SiH3]	12.2 ± 0.4
C=CN([SiH3])C=N	-14.3 ± 0.4
[SiH3]C1N[C]CN1	33.6 ± 0.4

C[C@H]1[C@H](O)C(=O)N(C)[C@]1(C)O
CNC(=O)[C@@H](O)[C@H](C)C(C)=O	5.1 ± 0.8
C.C[C@@H]1C(=O)N(C)C(=O)[C@H]1O	-0.8 ± 0.8